[R]C(=C)C with ozone ([3+2] cycloaddition): calculated barriers for 12 substituents R (electronic energies, gas phase; relative to separate molecules; lowest routes found; machine-learned potential)

R = 4-chlorophenyl: C=C(C)c1ccc(Cl)cc1.O=[O+][O-] → CC1(c2ccc(Cl)cc2)COOO1

| R | barrier (kcal/mol) | reaction energy (kcal/mol) |
|---|---|---|
| dihydroxyboryl | 4.1 ± 0.7 | -56.6 ± 0.6 |
| H | 3.6 ± 1.5 | -57.1 ± 1.8 |
| fluoromethyl | 3.8 ± 0.7 | -57.8 ± 0.9 |
| silyl | 2.1 ± 1.0 | -53.5 ± 1.2 |
| mercapto | 2.5 ± 0.9 | -55.4 ± 0.8 |
| 2-hydroxyethyl | 4.2 ± 0.4 | -56.6 ± 0.4 |
| trifluoromethyl | 5.3 ± 0.7 | -54.8 ± 0.8 |
| 4-methoxyphenyl | 0.8 ± 0.6 | -55.1 ± 0.6 |
| amino | -1.2 ± 0.5 | -59.0 ± 0.6 |
| cyclobutyl | 2.7 ± 0.4 | -58.5 ± 0.4 |
| methoxymethyl | 3.1 ± 0.4 | -58.7 ± 0.4 |
| 4-chlorophenyl | 1.3 ± 0.9 | -54.7 ± 0.9 |